Lowest calculated barriers found (gas phase, electronic energies; reactants and products apart; closed-shell steps only; ±0.6 kcal/mol)

{
  "reactant": "CC(Cl)(Br)BO.P[C@]12CC[C@H]1O2",
  "reactions_kcal_mol": [
    {
      "product": "C[C@](Cl)(Br)B(O)O[C@@H]1CC[C@H]1P",
      "barrier": 22.9,
      "reaction_energy": -75.4
    }
  ]
}

* * *

{
  "reactant": "CCCC(=N)C(C)CN",
  "reactions_kcal_mol": [
    {
      "product": "C=C.C=C(N)C(C)CN",
      "barrier": 58.9,
      "reaction_energy": 29.1,
      "type": "loss of ethylene"
    },
    {
      "product": "CC/C=C(/N)C(C)CN",
      "barrier": 68.4,
      "reaction_energy": 3.8,
      "type": "[1,3] hydrogen shift"
    },
    {
      "product": "CC/C=C(\\N)C(C)CN",
      "barrier": 70.9,
      "reaction_energy": 2.8,
      "type": "[1,3] hydrogen shift"
    },
    {
      "product": "C=C(C)C(=N)CCC.N",
      "barrier": 72.1,
      "reaction_energy": 11.1,
      "type": "loss of ammonia"
    },
    {
      "product": "CCCC#N.CCCN",
      "barrier": 100.1,
      "reaction_energy": 6.0
    },
    {
      "product": "CC(C#N)CN.CCC",
      "barrier": 101.2,
      "reaction_energy": 4.7
    },
    {
      "product": "C=N.CCCC(=N)CC",
      "barrier": 101.6,
      "reaction_energy": 22.6
    },
    {
      "product": "CC1CNC1=N.CCC",
      "barrier": 102.0,
      "reaction_energy": 19.5
    }
  ]
}